Easiest calculated reactions found for CC(=O)OCCO, by partner (gas phase, electronic energies; reactants and products apart; closed-shell steps only; ±0.02 eV)

hydrogen sulfide: CC(O)(S)OCCO, barrier 1.71 eV, ΔE 0.41 eV
vinyl alcohol: CC(O)(CC=O)OCCO, barrier 1.13 eV, ΔE -0.19 eV
hydrogen bromide: CC(O)(Br)OCCO, barrier 0.78 eV, ΔE 0.18 eV
boron trifluoride: CC(=O)F.OCCOB(F)F, barrier 1.20 eV, ΔE 0.45 eV
cyclopentadiene: O=C(CC1C=CCC1)OCCO, barrier 2.40 eV, ΔE -0.78 eV
phosphaethene: C=C(OCCO)OPC, barrier 1.37 eV, ΔE -0.32 eV
phosphine: CC(O)(P)OCCO, barrier 2.39 eV, ΔE 0.28 eV